Computed reactions, easiest found (gas phase, no zero-point energy; products apart; ±0.03 eV)

CC1(C(C)(C)C(=O)Cl)CO1

| product | barrier (eV) | reaction energy (eV) |
|---|---|---|
| CC(=O)COC(Cl)=C(C)C | 2.32 | 0.25 |
| C=C1COC(=O)C1(C)C.Cl | 2.52 | -0.52 |
| C=C(CO)C(C)(C)C(=O)Cl | 2.67 | -0.23 |
| CC(C)(C=O)[C@@]1(C)O[C@H]1Cl | 3.70 | 0.52 |